Calculated reaction path (gas phase, no zero-point energy; ±0.6 kcal/mol)

C/C(O)=[O+]\CCl → CC#[O+].OCCl

Start (Å)
C -1.244 -0.067 -0.672
C 0.211 0.099 -0.831
O 0.672 0.180 -2.019
O 1.060 0.198 0.117
C 0.653 0.046 1.518
Cl 0.441 -1.637 1.891
H -1.689 -0.277 -1.638
H -1.457 -0.864 0.038
H -1.653 0.866 -0.280
H 1.638 0.308 -2.033
H -0.266 0.597 1.684
H 1.486 0.458 2.071

Saddle point (Å), 46 kcal/mol above the start
C -1.444 0.176 -0.750
C 0.001 0.107 -0.966
O 0.691 -0.153 -1.935
O 0.948 0.421 0.022
C 0.875 -0.086 1.401
Cl 0.770 -1.819 1.394
H -1.953 -0.116 -1.662
H -1.717 -0.494 0.067
H -1.710 1.195 -0.469
H 1.602 0.064 -0.965
H -0.006 0.360 1.849
H 1.793 0.254 1.861

Product (Å), +14 kcal/mol from the start
C -1.539 0.071 -0.947
C -0.328 -0.325 -1.611
O 0.538 -0.651 -2.232
O 1.018 0.800 0.328
C 0.967 -0.003 1.471
Cl 0.694 -1.722 1.021
H -2.357 -0.054 -1.658
H -1.657 -0.580 -0.080
H -1.420 1.110 -0.642
H 1.938 0.936 0.081
H 0.115 0.294 2.070
H 1.883 0.029 2.048

Changing bonds at start, saddle and product (Å; atoms numbered as listed): C2–O4 1.28, 1.40, 2.62; O3–H10 0.97, 1.35, 3.13; O4–H10 2.23, 1.24, 0.96


O=C(Cl)C1=NC(=S)COC1 → O=C(Cl)C1=COCC(S)=N1 ([1,5] hydrogen shift)

Start (Å)
O 1.996 0.212 2.251
C 1.233 -0.599 1.822
Cl 1.146 -2.225 2.446
C 0.289 -0.277 0.699
N -0.479 -1.189 0.240
C -1.261 -0.864 -0.884
S -2.563 -1.746 -1.264
C -0.788 0.332 -1.663
O -0.614 1.412 -0.759
C 0.382 1.135 0.188
H 0.154 0.098 -2.175
H -1.533 0.636 -2.391
H 0.270 1.838 1.010
H 1.387 1.276 -0.233

Saddle point (Å), 52 kcal/mol above the start
O 2.087 0.308 2.284
C 1.607 -0.559 1.625
Cl 2.026 -2.246 1.852
C 0.624 -0.317 0.537
N -0.138 -1.302 0.089
C -1.076 -0.829 -0.764
S -2.427 -0.367 0.141
C -0.553 0.165 -1.769
O -0.238 1.321 -0.970
C 0.159 1.011 0.291
H 0.359 -0.204 -2.236
H -1.285 0.480 -2.504
H -1.281 0.580 0.813
H 0.482 1.865 0.865

Product (Å), -9 kcal/mol from the start
O 2.957 0.234 1.599
C 1.931 -0.364 1.498
Cl 1.657 -1.845 2.424
C 0.814 0.019 0.622
N -0.376 -0.718 0.617
C -1.184 -0.447 -0.334
S -2.768 -1.170 -0.455
C -0.800 0.508 -1.435
O -0.051 1.595 -0.888
C 0.909 1.193 -0.041
H -0.177 -0.017 -2.168
H -1.660 0.946 -1.932
H -2.607 -1.933 0.635
H 1.703 1.906 0.114

Bond lengths, start to saddle to product (Å; atoms in order): C10–H13 1.09, 1.59, 4.75; S7–H13 5.10, 1.63, 1.34